[1,2] shift of a group, calculated reaction energy (gas phase, no zero-point energy; closed-shell steps only; from a machine-learned potential, ±3 kJ/mol)

(reaction energy; kJ/mol)
- CCC1=CC(=O)C=CC1(N)[O-] → CCC1=CC([O-])=CC(N)C1=O: -27
- COBN1CSNNC1=O → COBN1C[NH+]([S-])NC1=O: 53
- CC(CN)[N+](=O)[O-] → CC(CN)ON=O: 10
- NCC(CO)C[N+](=O)[O-] → NCC(CO)CON=O: 18
- CP[C@](C)(O)[C@@H](C)N → CC(C(C)N)=[PH](C)O: 48
- NN1SC[C@H]2C[C@H]21 → N/N=S1/CC2CC21: 188